Computed reactions, easiest found (gas phase, no zero-point energy; reactants and products apart; from a machine-learned potential)

CC/N=N\C(=S)C(C)N
- C/C=N/N=C(\S)C(C)N: barrier 97 ± 3 kJ/mol; ΔE = -80 ± 3 kJ/mol
- C/C=N/N1S[C@@H]1[C@H](C)N: barrier 184 ± 3 kJ/mol; ΔE = +17 ± 3 kJ/mol

* * *

CC(N)(CN)C(=S)CN
- C/C(N)=C(\S)CN.C=N: barrier 137 ± 3 kJ/mol; ΔE = +83 ± 3 kJ/mol
- CC(N)(CN)/C(S)=C\N: barrier 237 ± 3 kJ/mol; ΔE = -6 ± 3 kJ/mol

* * *

N=C1C=CO1.O=C=C=C(O)P
- N=C1CC(C(=C=O)C(=O)P)O1: barrier 39 ± 3 kJ/mol; ΔE = -232 ± 3 kJ/mol
- N=C1O[C@@H]2OC#C[C@](O)(P)[C@H]12: barrier 182 ± 3 kJ/mol; ΔE = +95 ± 3 kJ/mol

* * *

C=CCC(=C)SCN
- C=CCC(C)=S.C=N: barrier 155 ± 2 kJ/mol; ΔE = +79 ± 2 kJ/mol
- C=CCC(=C)S.C=N: barrier 177 ± 2 kJ/mol; ΔE = +97 ± 2 kJ/mol
- C=C1CCCNCS1: barrier 274 ± 2 kJ/mol; ΔE = -46 ± 2 kJ/mol
- NCSC1C=CCC1: barrier 304 ± 2 kJ/mol; ΔE = -61 ± 2 kJ/mol
- C#C.C=C(C)SCN: barrier 305 ± 2 kJ/mol; ΔE = +159 ± 2 kJ/mol
- CC1(SCN)C=CC1: barrier 330 ± 9 kJ/mol; ΔE = +36 ± 2 kJ/mol
- C=C=CC=C.NCS: barrier 337 ± 3 kJ/mol; ΔE = +137 ± 2 kJ/mol

* * *

CCNC1(CC)CCO1
- C=C(CC)NCC.C=O: barrier 144 ± 3 kJ/mol; ΔE = +58 ± 3 kJ/mol
- C=C.CCNC(=O)CC: barrier 213 ± 3 kJ/mol; ΔE = -39 ± 3 kJ/mol

* * *

CC1=C(C)OC(N)C1
- CC(=O)C(C)CC=N: barrier 187 ± 2 kJ/mol; ΔE = +4 ± 2 kJ/mol
- C/C(O)=C(\C)CC=N: barrier 234 ± 2 kJ/mol; ΔE = +44 ± 2 kJ/mol
- CC(=O)/C(C)=C\CN: barrier 250 ± 2 kJ/mol; ΔE = +37 ± 2 kJ/mol
- C=C(C)C(C)OC=N: barrier 325 ± 3 kJ/mol; ΔE = +57 ± 2 kJ/mol
- C/C(N)=C(\C)CC=O: barrier 337 ± 3 kJ/mol; ΔE = +27 ± 2 kJ/mol

* * *

C[C@@]1(O)[C@@H](N)[C@@H]1Cl
- CC(O)(C=N)CCl: barrier 228 ± 2 kJ/mol; ΔE = -72 ± 2 kJ/mol
- C[C@]1(O)[C-](Cl)[C@@H]1[NH3+]: barrier 276 ± 2 kJ/mol; ΔE = +259 ± 2 kJ/mol
- CC1(O)C=C1N.Cl: barrier 299 ± 2 kJ/mol; ΔE = +127 ± 2 kJ/mol
- CC1=C(N)C1Cl.O: barrier 322 ± 2 kJ/mol; ΔE = +94 ± 2 kJ/mol
- C=C1[C@@H](N)[C@@H]1Cl.O: barrier 332 ± 2 kJ/mol; ΔE = +113 ± 2 kJ/mol

* * *

CC(C)(CCl)C1O[SiH2]1
- CC(C)(CCl)C[O+]=[SiH-]: barrier 140 ± 2 kJ/mol; ΔE = -9 ± 2 kJ/mol
- CC(C)(/C=[O+]/[SiH2-])CCl: barrier 207 ± 9 kJ/mol; ΔE = +150 ± 9 kJ/mol
- CC(C)(CCl)C[SiH]=O: barrier 214 ± 2 kJ/mol; ΔE = -87 ± 2 kJ/mol
- CC(C)(CCl)C1[OH+][SiH-]1: barrier 253 ± 2 kJ/mol; ΔE = +129 ± 2 kJ/mol